Computed barriers and reaction energies (gas phase, no zero-point energy; relative to the pair in contact; products in contact)

O=[CH:1]C(F)F.[O-][N+]([O-])=[CH2:2]>>O=[N+]([O-])[CH2:2][CH:1]([O-])C(F)F
formed C1–C2
barrier 6 ± 3 kJ/mol; ΔE = -31 ± 3 kJ/mol

O=C[CH:1](F)F.[O-][N+]([O-])=[CH2:2]>>O=[N+]([O-])[CH3:2].[O-]C=[C:1](F)F
broken C1–H3; formed H3–C2
barrier 99 ± 3 kJ/mol; ΔE = 40 ± 3 kJ/mol

O=[CH:1][CH:2](F)[F:3].[O-][N+]([O-])=[CH2:4]>>O=[N+]([O-])[CH2:4][C@@H:2](F)[C@H:1]([O-])[F:3]
broken C2–F3; formed C1–F3, C2–C4
barrier 119 ± 3 kJ/mol; ΔE = -86 ± 3 kJ/mol

C[SH:3].O=C(F)[CH2:1][S-:2]>>C[S:3][SH:2].[O-]C(F)=[CH2:1]
broken C1–S2, H4–S3; formed S2–H4, S2–S3
barrier 230 ± 9 kJ/mol; ΔE = 92 ± 2 kJ/mol

C[SH:4].O=[C:2](F)[CH2:1][S-:3]>>C[S:4][CH2:1][C:2]([O-])(F)[SH:3]
broken C1–S3, H5–S4; formed C1–S4, C2–S3, S3–H5
barrier 256 ± 9 kJ/mol; ΔE = 37 ± 2 kJ/mol

O=[CH:1][SiH3].[O-][N+]([O-])=[CH2:2]>>O=[N+]([O-])[CH2:2][CH:1]([O-])[SiH3]
formed C1–C2
barrier 12 ± 2 kJ/mol; ΔE = -27 ± 2 kJ/mol

Cl[C-:2]1C[S:1]1.[NH3:3]>>Cl[C-:2](C[S-:1])[NH3+:3]
broken S1–C2; formed C2–N3
barrier 115 ± 2 kJ/mol; ΔE = 101 ± 2 kJ/mol